Isomers, calculated energies in kcal/mol (gas phase, electronic energies; best shapes found; from a machine-learned potential, ±0.5 kcal/mol)

| isomer | energy |
|---|---|
| C[C@H]1CN[C@@H](C)O1 | 0.0 |
| CC1CNCCO1 | 4.8 |
| C[C@H]1O[C@@H](C)[C@@H]1N | 14.3 |
| C=COC(C)CN | 17.1 |

| isomer | energy |
|---|---|
| C=C1[C@@H]2S[C@@H]2C[C@H]1N | 0.0 |
| C[C@@]12S[C@@H]1C=C[C@H]2N | 0.0 |
| C=C1[C@H](N)C=C[C@H]1S | 6.1 |
| C=CC(S)/C=C\C=N | 19.3 |
| C=C1[C@H]2C[C@H](N2)[C@H]1S | 22.9 |

| isomer | energy |
|---|---|
| CC[Si@](C)(N)[C@H](C)N | 0.0 |
| C[C@@H]([C@H](C)N)[Si@H](C)N | 6.4 |
| CC(C)[Si@H](N)[C@H](C)N | 11.8 |
| C[C@H](N)[SiH](C)[C@H](C)N | 33.0 |

| isomer | energy |
|---|---|
| CC1NCC(=O)O1 | 0.0 |
| C=CNCC(=O)O | 8.5 |
| C=C(O)CNC=O | 10.1 |
| O=C1CNC(O)C1 | 11.1 |
| O[C@]12CN[C@H](C1)O2 | 37.7 |